Isomers by computed energy, kJ/mol (electronic energies, gas phase; best shapes found; from a machine-learned potential, ±2 kJ/mol)

isomer,energy
CC1SSP(Cl)N1S,0
C/C(=N\S)SP(S)Cl,35
C/C(=N\S)SSPCl,81
C/C(=[NH+]\[S-])SSPCl,100
C/C(=N\S)[PH]1(Cl)SS1,132
CC(=S)N(S)SPCl,137
CC(=S=S)N(S)PCl,160

isomer,energy
COC(C#N)CCC=O,0
CCC(C#N)(C=O)OC,13
CO[C@]1(C#N)CC[C@H]1O,42
COC(=C=N)CCC=O,120